Lowest calculated barriers found (electronic energies, gas phase; products apart; ±0.7 kcal/mol)

reaction, barrier, reaction energy (kcal/mol)
OC(S)(OCS)C1=C(S)C1>>O=C(OCS)C1=C(S)C1.S  29.0  -9.8
OC(S)(OCS)C1=C(S)C1>>OC(=S)C1=C(S)C1.OCS  33.7  -1.1
OC(S)(OCS)C1=C(S)C1>>O/C(OCS)=C1/CC1=S.S  34.2  4.5
OC(S)(OCS)C1=C(S)C1>>O.S=C(OCS)C1=C(S)C1  37.6  -1.6
OC(S)(OCS)C1=C(S)C1>>O/C(S)=C1/CC1S.O=CS  43.2  -9.7
OC(S)(OCS)C1=C(S)C1>>C=S.OC(O)(S)C1=C(S)C1  44.1  16.9
OC(S)(OCS)C1=C(S)C1>>CC(=C=S)C(O)(S)OCS  51.6  -30.2